Isomers by computed energy, kcal/mol (gas phase, no zero-point energy; best shapes found)

CCc1c[n+](C)[c-]n1C < CCC1=CN(C)/C1=N/C < CCC1[C]N(C)[C]N1C < CCC1(/C=N/C)[C]N1C < CCC1=[C-][NH+](C)[C]N1C
0.0, 21.9 ± 0.6, 47.0 ± 0.6, 56.5 ± 0.6, 73.1 ± 0.6

CCC(C)(C)OCC(C)=O < COC(C)(C)C(C)C(C)=O < C=C(O)C(C)C(C)(C)OC < COC(C)(C)/C(C)=C(\C)O
0.0, 0.8 ± 0.4, 12.1 ± 0.4, 14.2 ± 0.4

C/N=C/C(=S)C#N < C=N/C=C(/S)C#N < C/N=C1\SC1C#N < CN=C=C(S)C#N < C[NH+]=C=C([S-])C#N < CN=C=C1SC1=N
0.0, 0.4 ± 0.5, 4.3 ± 0.5, 6.5 ± 0.5, 25.6 ± 0.5, 35.2 ± 0.5

CPC(=O)C(=N)SS < CC1(C(=N)SS)OP1 < CC1(C(=N)[SH]=S)OP1 < CC1(C(=[NH2+])SS)O[P-]1
0.0, 6.5 ± 0.6, 33.6 ± 0.6, 44.0 ± 2.1